Isomers by computed energy, kcal/mol (electronic energies, gas phase; best shapes found; machine-learned potential)

| isomer | energy |
|---|---|
| C=C=C(C)N(C)C=O | 0.0 |
| C=C=C(C)OCN=C | 29.8 ± 0.6 |
| C#CC1(C)OCN1C | 37.8 ± 0.6 |
| CC1=C=COCN1C | 38.5 ± 0.6 |
| CC12[C-]=C[N+]1(C)CO2 | 86.5 ± 0.6 |

| isomer | energy |
|---|---|
| C=C1C(=S)SCC1C | 0.0 |
| C=C1C(=S)SC1(C)C | 11.3 ± 0.6 |
| C=C(C)C(=C)C(=S)S | 22.0 ± 0.6 |

| isomer | energy |
|---|---|
| C/C=C(/N)CCC(C)=N | 0.0 |
| C=CC(=N)C(C)(N)CC | 4.7 ± 0.6 |
| C=CC(N)CCC(C)=N | 7.4 ± 0.6 |
| C=C[C@]1(N)CC[C@]1(C)N | 13.8 ± 0.6 |

| isomer | energy |
|---|---|
| CC1=CNCC(N=C=O)=N1 | 0.0 |
| CC(=O)/N=C1/CNC=C=N1 | 56.0 ± 0.7 |
| CC1=N[C@]23CN[C@@H]4N2[C@@]43O1 | 61.1 ± 0.7 |
| C=C([O-])/N=C1/CNC=C=[NH+]1 | 85.8 ± 2.1 |

| isomer | energy |
|---|---|
| C=C/C=C(/F)C#N | 0.0 |
| N#CC1=CC(F)C1 | 5.8 ± 0.5 |
| N#CC1(F)C=CC1 | 10.7 ± 0.5 |

| isomer | energy |
|---|---|
| C=N[C@H]1C[C@@](C)(O[SiH3])C=N1 | 0.0 |
| C=NC/C=N/C=C(\C)O[SiH3] | 16.4 ± 0.7 |
| C=C(/C=N/C1CN1C)O[SiH3] | 26.2 ± 0.7 |
| C=C(/C=N/CN1CC1)O[SiH3] | 29.3 ± 0.7 |
| C/C(=C\N1CN2CC12)O[SiH3] | 48.0 ± 0.7 |

| isomer | energy |
|---|---|
| CNC(C)(C)C#CNS | 0.0 |
| CNC(C)(C)C=C=[NH+][S-] | 3.4 ± 0.7 |
| C[NH2+]C(C)(C)C#C[N-]S | 29.4 ± 0.6 |

| isomer | energy |
|---|---|
| CCOC#C/C(N)=N\O | 0.0 |
| CCOC#CC(=N)NO | 6.2 ± 0.6 |
| CCOC=C=C(N)N=O | 11.5 ± 0.7 |
| CCOC#C/C(N)=[NH+]\[O-] | 13.4 ± 0.6 |

| isomer | energy |
|---|---|
| C=C(CC)C(O)/C(C)=N/C | 0.0 |
| C=C(CC)/C(O)=C(/C)NC | 5.0 ± 0.7 |
| C=N[C@]1(C)[C@H](O)[C@]1(C)CC | 11.2 ± 0.7 |

| isomer | energy |
|---|---|
| N=CC1SCC(=N)C1=O | 0.0 |
| C=N/N=C1/CSC=C1O | 18.9 ± 0.6 |
| O=C1C2=NNCC1SC2 | 36.8 ± 0.6 |
| C=CSCC(=C=O)N=N | 48.5 ± 0.7 |
| O[C@]12C3=NN1C[C@H]2SC3 | 61.0 ± 0.7 |
| OC12C3=NNC[C-]1[S+]2C3 | 96.2 ± 0.6 |